Computed reactions, easiest found (gas phase, no zero-point energy; products apart; machine-learned potential, ±0.03 eV)

Reactions of CC(C)(C)CC(N=O)OCN
  CC(C)(C)C/C=N/O.NC=O   barrier 1.78 eV, energy change -1.07 eV
  C=N.CC(C)(C)CC(O)N=O   barrier 2.37 eV, energy change 0.66 eV
  CC(C)(C)C/C(=N\O)OCN   barrier 2.70 eV, energy change -1.04 eV  ([1,3] hydrogen shift)
  CC(C)(C)/C=C/N=O.NCO   barrier 3.31 eV, energy change 0.57 eV